Ring closure (ring of 4), calculated (gas phase, electronic energies; closed-shell steps only; ±2 kJ/mol)

barrier, reaction energy in kJ/mol
- CO/C=C(\C)N=O → COC1ON=C1C: 110, 0
- C/C(Cl)=C(\[SiH3])C=N → CC1(Cl)NC=C1[SiH3]: 256, 69
- C=C(C)N(C=S)CO → CC1=[N+](CO)C([S-])C1: 185, 119
- C/N=C(C)/C=C/C(C)(Cl)[SiH2]Cl → CC1=C[C@H]([C@@](C)(Cl)[SiH2]Cl)N1C: 168, 53
- C=C(C=O)C(C)(C)CCl → CC(C)(CCl)C1=COC1: 240, 115
- C=C=N/C(N)=C(/CC)CO → C=C1N=C(N)C1(CC)CO: 133, -49
- C=C(C)/N=N/C(=O)O → CC1=NN(C(=O)O)C1: 155, -10
- CCC(=O)C(F)=C=S → CCC1=C(F)C(=S)O1: 92, 66
- C=C/N=C(\C)C1CO1 → C[C@]1([C@@H]2CO2)CC=N1: 186, 30
- C=C=C1CCS/C1=C/C → C=C1C2=C(SCC2)C1C: 183, 10
- CC(=S)N(C)C=C(C)C → C[N+]1=CC(C)(C)C1(C)[S-]: 203, 142
- CO/C=N\N=C=S → COC1N=NC1=S: 262, 113